Calculated start, saddle point and product (gas phase, no zero-point energy; ±1.8 kJ/mol)

C=C(F)C(N)(O)Cl → C=C(F)C(N)=O.Cl (loss of hydrogen chloride)

Reactant (Å):
C 1.66 -0.62 -0.76
C 0.67 0.23 -0.59
F 0.53 1.31 -1.38
C -0.43 0.13 0.42
N -1.69 0.16 -0.19
O -0.36 -0.99 1.22
Cl -0.15 1.62 1.56
H 1.73 -1.50 -0.14
H 2.40 -0.45 -1.54
H -2.43 0.15 0.49
H -1.78 0.95 -0.82
H 0.33 -0.84 1.87

Transition state (Å), 40 kJ/mol above it:
C 1.72 -0.55 -0.73
C 0.60 0.16 -0.68
F 0.34 1.16 -1.53
C -0.54 -0.13 0.20
N -1.72 0.26 -0.17
O -0.44 -1.03 1.15
Cl 0.40 1.42 2.02
H 1.85 -1.35 -0.03
H 2.49 -0.30 -1.44
H -2.50 0.10 0.45
H -1.81 0.92 -0.92
H 0.08 -0.52 1.84

Product (Å), at -64 kJ/mol:
C 1.66 0.21 -0.52
C 0.39 0.23 -0.89
F 0.04 0.55 -2.16
C -0.78 -0.11 -0.03
N -1.97 -0.05 -0.64
O -0.65 -0.42 1.15
Cl 1.63 -0.27 3.24
H 1.91 -0.05 0.50
H 2.43 0.47 -1.22
H -2.79 -0.27 -0.11
H -2.04 0.20 -1.61
H 0.64 -0.36 2.41

Changing bonds at start, saddle and product (Å; atoms numbered as listed): C4–Cl7 1.89, 2.57, 4.07; O6–H12 0.96, 1.01, 1.80; Cl7–H12 2.52, 1.98, 1.30


C[C+](CC(C)C)C1CO1 → CC(C)CC1(C)C=[O+]C1 ([1,2] shift of a group)

Reactant (Å):
C 1.35 -0.66 -1.70
C 0.21 -0.77 -0.78
C 0.36 -0.45 0.63
C -1.05 -1.18 -1.30
C -1.59 -2.47 -0.70
O -2.14 -1.23 -0.40
C -0.19 1.03 0.85
C 0.58 2.07 0.06
C -0.10 1.29 2.35
H 2.00 -1.51 -1.48
H 1.94 0.22 -1.46
H 1.07 -0.68 -2.75
H -0.27 -1.08 1.24
H 1.40 -0.48 0.94
H -1.29 -1.01 -2.34
H -2.13 -3.10 -1.39
H -1.03 -2.96 0.10
H -1.24 1.02 0.55
H 0.43 1.99 -1.02
H 1.65 2.02 0.27
H 0.24 3.06 0.35
H -0.51 2.28 2.56
H -0.66 0.55 2.92
H 0.94 1.28 2.68

Transition state (Å), 70 kJ/mol above it:
C 1.09 -0.86 -1.67
C -0.12 -0.86 -0.77
C 0.08 -0.46 0.69
C -1.39 -0.75 -1.37
C -1.14 -2.32 -0.68
O -2.29 -1.44 -0.69
C -0.16 1.05 0.92
C 0.66 1.96 0.01
C 0.13 1.35 2.38
H 1.73 -1.70 -1.39
H 1.66 0.05 -1.52
H 0.83 -0.96 -2.72
H -0.60 -1.00 1.34
H 1.10 -0.73 0.97
H -1.60 -0.50 -2.42
H -1.11 -2.99 -1.54
H -0.92 -2.74 0.29
H -1.22 1.23 0.73
H 0.40 1.85 -1.04
H 1.73 1.77 0.13
H 0.48 3.00 0.28
H -0.10 2.39 2.61
H -0.46 0.72 3.05
H 1.19 1.19 2.61

Product (Å), at -40 kJ/mol:
C 1.00 -1.09 -1.62
C -0.19 -1.06 -0.65
C 0.14 -0.46 0.73
C -1.43 -0.52 -1.25
C -1.02 -2.37 -0.64
O -2.15 -1.57 -1.27
C -0.13 1.04 0.88
C 0.62 1.91 -0.13
C 0.22 1.46 2.31
H 1.75 -1.76 -1.20
H 1.44 -0.10 -1.72
H 0.71 -1.46 -2.60
H -0.43 -0.98 1.49
H 1.20 -0.66 0.93
H -1.81 0.42 -1.64
H -0.74 -3.15 -1.34
H -1.37 -2.75 0.31
H -1.21 1.21 0.75
H 0.31 1.72 -1.16
H 1.69 1.74 -0.06
H 0.44 2.96 0.08
H 0.01 2.52 2.46
H -0.35 0.90 3.04
H 1.28 1.30 2.50

Changing bonds at start, saddle and product (Å; atoms numbered as listed): C4–C5 1.52, 1.74, 1.99; C2–C5 2.48, 1.79, 1.56